Computed reactions, easiest found (gas phase, no zero-point energy; reactants and products apart; machine-learned potential)

reaction, reaction energy, barrier (kcal/mol)
ClC1=CN2NC12>>Cl[C@]12C=N[C@H]1N2,-15.4 ± 0.4,11.7 ± 0.4
ClC1=CN2NC12>>Clc1cn[nH]c1,-78.1 ± 0.4,31.4 ± 2.0
C=C=NB=O.CNC(O)CF>>CNC(CF)O/C(C)=N\B=O,-37.1 ± 0.8,45.6 ± 0.8
C=C=NB=O.CNC(O)CF>>C=C=NB(CF)OC(O)NC,-15.3 ± 0.8,56.5 ± 0.8
C/C(C=N)=C(/O)S>>C/C(=C/N)C(=O)S,-12.3 ± 0.5,1.0 ± 0.5
C/C(C=N)=C(/O)S>>CC(C=N)C(O)=S,-0.4 ± 0.5,51.1 ± 0.5
C/C(C=N)=C(/O)S>>CC(=C=O)C=N.S,22.4 ± 0.5,64.9 ± 0.5
C=NN1OC1N(F)C=C=O>>C=[N+]=[N-].O=C=CN(F)C=O,-28.4 ± 0.7,5.0 ± 0.7
C=NN1OC1N(F)C=C=O>>C=[N+]=[N-].O=C1C=NC(F)O1,-105.8 ± 0.7,12.2 ± 0.7
C=NN1OC1N(F)C=C=O>>C=NN1OC1/N=C/C(=O)F,-65.2 ± 0.7,28.0 ± 0.7